Computed reactions, easiest found (electronic energies, gas phase; reactants and products apart; closed-shell steps only)

reaction, reaction energy, barrier (kcal/mol)
CC=C1OOO1.N=C1[C@@H]2N[C@H]12 -> C=CC1([C@@]2(N)[C@H]3N[C@H]32)OOO1 | -29.2 ± 0.8 | 41.7 ± 0.8
CCCC(C)(O)NN -> CCCC(C)=O.NN | 12.6 ± 0.6 | 41.9 ± 0.6
CCCC(C)(O)NN -> CCC/C(C)=[NH+]\[NH-].O | 28.3 ± 0.6 | 47.0 ± 0.6
CCCC(C)(O)NN -> CC(=O)NN.CCC | -3.0 ± 0.6 | 79.1 ± 0.6
CCCC(C)(O)NN -> C/C(O)=N/N.CCC | 4.3 ± 0.6 | 99.4 ± 0.6
CC[C@](O)(F)[C@H](C)[C@H](C)C=S -> CCC(=O)[C@H](C)[C@H](C)C=S.F | 9.0 ± 0.8 | 41.2 ± 0.8
CC[C@](O)(F)[C@H](C)[C@H](C)C=S -> CC/C(O)=C(\C)C(C)C=S.F | 18.9 ± 0.8 | 56.2 ± 0.8
CC[C@](O)(F)[C@H](C)[C@H](C)C=S -> CC[C@](O)(F)[C@H](C)/C(C)=C/S | -2.7 ± 0.8 | 61.4 ± 0.8
CC[C@](O)(F)[C@H](C)[C@H](C)C=S -> C/C=C(/F)[C@H](C)[C@H](C)C=S.O | 21.7 ± 0.8 | 77.5 ± 0.8
CC[C@](O)(F)[C@H](C)[C@H](C)C=S -> CC.C[C@@H](C(=O)F)[C@H](C)C=S | 5.9 ± 0.8 | 87.7 ± 0.8
CC[C@](O)(F)[C@H](C)[C@H](C)C=S -> CC[C@@H](C)[C@@](F)(CC)OC=S | 3.2 ± 0.8 | 91.4 ± 0.8
C=CC(C)(CO)SCN -> C/C=C(\C)CO.NC=S | 3.7 ± 0.6 | 42.1 ± 0.6
C=CC(C)(CO)SCN -> C/C=C(\C)SCN.C=O | 19.0 ± 0.6 | 47.6 ± 0.6
C=CC(C)(CO)SCN -> CC1(CO)CCNCS1 | -12.8 ± 0.7 | 64.5 ± 0.7
C=CC(C)(CO)SCN -> C=CC(=C)CO.NCS | 21.7 ± 0.6 | 65.8 ± 2.1
C=CC(C)(CO)SCN -> C[C@H]1NCS[C@]1(C)CO | -18.8 ± 0.6 | 67.6 ± 0.6
C=CC(C)(CO)SCN -> C[C@]1(CO)C[C@H]1SCN | 3.8 ± 0.6 | 71.4 ± 2.1
C=CC(C)(CO)SCN -> C[C@H]1OC[C@]1(C)SCN | 7.5 ± 0.6 | 73.4 ± 0.6
C=CC(C)(CO)SCN -> CC1(SCN)CCOC1 | -6.7 ± 0.6 | 79.0 ± 0.6
C=CC(C)(CO)SCN -> C=CC(C)SCN.C=O | 20.7 ± 0.6 | 95.2 ± 0.6